Easiest reactions found, calculated (gas phase, no zero-point energy; products apart; closed-shell steps only)

From O=C=C(F)Cc1cccs1
* FC1=C2O[C@H]3C=C[C@]2(C1)S3, barrier 48.4 ± 0.8 kcal/mol; energy change 40.4 ± 0.7 kcal/mol
* O=C1c2ccsc2CC1F, barrier 49.2 ± 0.7 kcal/mol; energy change -34.3 ± 0.7 kcal/mol
* O=C/C(F)=C/c1cccs1, barrier 53.6 ± 0.7 kcal/mol; energy change -19.4 ± 0.7 kcal/mol
* O=C1[C@H]2C=C[C@]3(C[C@]13F)S2, barrier 55.0 ± 0.7 kcal/mol; energy change 35.2 ± 0.7 kcal/mol
* O=C1C(F)=C[C@H]2SC=C[C@@H]12, barrier 58.3 ± 2.1 kcal/mol; energy change -18.8 ± 0.7 kcal/mol
* O=C/C(F)=C\c1cccs1, barrier 59.9 ± 0.7 kcal/mol; energy change -15.2 ± 0.7 kcal/mol
* C=C1SC=CC1OC#CF, barrier 75.7 ± 0.7 kcal/mol; energy change 66.2 ± 0.7 kcal/mol
* O=C=C(F)/C=C1\C=CCS1, barrier 93.8 ± 0.7 kcal/mol; energy change 12.4 ± 0.7 kcal/mol
* O=C=C(F)/C=C1/C=CCS1, barrier 96.3 ± 0.7 kcal/mol; energy change 11.4 ± 0.7 kcal/mol

---

From C=CCC(=C=O)P(C)C
* C=CCC#CO.C=PC, barrier 63.8 ± 0.6 kcal/mol; energy change 65.7 ± 0.6 kcal/mol
* C=CC/C(=P/C)C(C)=O, barrier 67.2 ± 0.7 kcal/mol; energy change 4.5 ± 0.6 kcal/mol
* C=CC=C=C=O.CPC, barrier 80.5 ± 0.7 kcal/mol; energy change 43.3 ± 0.6 kcal/mol
* C#C.C=C(C=O)P(C)C, barrier 82.5 ± 0.7 kcal/mol; energy change 40.9 ± 0.6 kcal/mol
* C=C/C=C(\[C]O)P(C)C, barrier 84.3 ± 0.7 kcal/mol; energy change 49.3 ± 0.6 kcal/mol

---

From O=C=C(CCl)CB(O)O
* O=C1OB(O)CC1CCl, barrier 48.2 ± 0.6 kcal/mol; energy change -26.1 ± 0.6 kcal/mol
* OB1CC(CCl)=C(O)O1, barrier 50.3 ± 0.7 kcal/mol; energy change -5.2 ± 0.6 kcal/mol
* OB(O)OC1=C(CCl)C1, barrier 55.1 ± 0.6 kcal/mol; energy change 16.4 ± 0.6 kcal/mol
* OB1CC(CCl)O1.[C-]#[O+], barrier 61.9 ± 0.6 kcal/mol; energy change 11.3 ± 0.6 kcal/mol
* O=C1[C@H](B(O)O)[C@@H]1CCl, barrier 77.7 ± 0.6 kcal/mol; energy change 17.4 ± 0.6 kcal/mol